Computed reactions, easiest found (gas phase, no zero-point energy; products apart; closed-shell steps only; machine-learned potential)

CC(CCl)/N=C(/O)F

| product | reaction energy (kcal/mol) | barrier (kcal/mol) | kind |
|---|---|---|---|
| CC(CCl)NC(=O)F | -20.1 ± 0.6 | 36.1 ± 0.6 | [1,3] hydrogen shift |
| CC(CCl)N=C=O.F | -2.5 ± 0.6 | 36.5 ± 0.6 | loss of hydrogen fluoride |
| C=C(C)/N=C(/O)F.Cl | +17.0 ± 0.6 | 63.1 ± 0.6 | loss of hydrogen chloride |
| CCC(Cl)/N=C(/O)F | +0.5 ± 0.6 | 73.6 ± 0.6 |  |

C[SiH]1C=CNC1

| product | reaction energy (kcal/mol) | barrier (kcal/mol) | kind |
|---|---|---|---|
| C[Si]1=CC=NC1.[H][H] | +50.7 ± 0.4 | 64.4 ± 0.5 | loss of hydrogen |
| C[Si]1=C[CH-][NH2+]C1 | +55.2 ± 0.4 | 66.5 ± 0.4 | hydrogen shift |
| C[Si-]1CC=[NH+]C1 | +42.8 ± 0.4 | 66.7 ± 0.4 | [1,2] hydrogen shift |
| C=[NH+][CH-]/C=[SiH]/C | +63.3 ± 2.1 | 73.7 ± 2.0 | ring opening |
| C.C1=NC[SiH]=C1 | +45.5 ± 0.4 | 78.0 ± 0.4 | loss of methane |
| C[Si](C)=CC=N | +20.5 ± 0.4 | 83.0 ± 0.4 |  |

NOCC1(Br)CO1

| product | reaction energy (kcal/mol) | barrier (kcal/mol) | kind |
|---|---|---|---|
| NOCC(=O)CBr | -21.6 ± 0.5 | 46.1 ± 0.5 |  |
| NOCC(Br)C=O | -18.9 ± 0.5 | 58.7 ± 2.1 |  |
| NO/C=C(/Br)CO | -9.5 ± 0.5 | 71.1 ± 0.5 |  |

C=NC(C)P(CO)C(C)(C)S

| product | reaction energy (kcal/mol) | barrier (kcal/mol) | kind |
|---|---|---|---|
| C=NC(C)PC(C)(C)S.C=O | +19.7 ± 0.8 | 52.1 ± 0.8 | loss of formaldehyde |

CN1CC(/C(O)=C\S)CO1

| product | reaction energy (kcal/mol) | barrier (kcal/mol) | kind |
|---|---|---|---|
| CN1C[C@@H]([C@]2(O)CS2)CO1 | +0.7 ± 0.7 | 42.2 ± 0.7 |  |
| C=NCC(CO)/C(O)=C\S | -22.0 ± 0.7 | 58.2 ± 0.7 |  |
| CN1CC(C(=O)CS)CO1 | -4.4 ± 0.7 | 60.7 ± 0.7 | [1,3] hydrogen shift |
| CN1C[C@@H]([C@H](O)C=S)CO1 | +4.9 ± 0.7 | 68.9 ± 0.7 | [1,3] hydrogen shift |

C=CC1OC=NC1=O

| product | reaction energy (kcal/mol) | barrier (kcal/mol) | kind |
|---|---|---|---|
| C=CC1O/C1=N/C=O | +36.4 ± 0.6 | 45.4 ± 0.6 | [1,5] shift of a group |
| O=CN1CC=CC1=O | -25.0 ± 0.6 | 59.6 ± 0.6 | [3,3] sigmatropic shift |
| O=C=NC1CC=CO1 | -4.3 ± 0.6 | 62.0 ± 0.6 | [3,3] sigmatropic shift |
| C=Cc1ocnc1O | -0.6 ± 0.6 | 73.5 ± 0.6 | [1,3] hydrogen shift |
| C=Cc1oc[nH+]c1[O-] | +15.8 ± 0.6 | 74.1 ± 0.6 | hydrogen shift |

NCNC(=S)N[N+](=O)[O-]

| product | reaction energy (kcal/mol) | barrier (kcal/mol) | kind |
|---|---|---|---|
| NCNC(=S)/N=[N+](\[O-])O | +14.5 ± 0.6 | 42.8 ± 0.6 | [1,3] hydrogen shift |
| N=[N+]([O-])OC(=S)NCN | +20.1 ± 0.7 | 55.1 ± 0.6 | [1,3] shift of a group |
| N=C(NCN)SON=O | +7.2 ± 0.6 | 55.2 ± 0.6 | [2,3] sigmatropic shift |
| N=C(S)NCN[N+](=O)[O-] | +6.8 ± 0.6 | 65.2 ± 0.7 |  |

C/C=C/CC12[BH2-][O+]1C2

| product | reaction energy (kcal/mol) | barrier (kcal/mol) | kind |
|---|---|---|---|
| BOC(=C)C/C=C/C | -44.8 ± 0.6 | 23.7 ± 0.6 |  |
| C/C=C/CC1BOC1 | -48.4 ± 0.6 | 23.7 ± 0.6 |  |
| B/C(=C\C=C\C)CO | -15.9 ± 0.6 | 42.6 ± 0.6 |  |
| C=CC(C)CC1=[O+][BH2-]1 | -16.7 ± 0.6 | 45.8 ± 0.6 |  |
| C/C=C1/CC12[BH2-][OH+]C2 | +9.8 ± 0.6 | 55.9 ± 0.6 |  |